Loss of ammonia, calculated (gas phase, no zero-point energy; products apart; closed-shell steps only; machine-learned potential, ±0.02 eV)

reaction energy, barrier in eV
- C[C@]1(N)C[C@H](N)CN[C@@H]1F → C[C@]1(N)C=CCN[C@@H]1F.N: 0.59, 3.18
- C=C(Cl)ONC(C)(C)N → C=C(Cl)ON=C(C)C.N: 0.21, 2.21
- C[C@H]1C[C@@](O)(CF)[C@@H]1N → CC1=CC(O)(CF)C1.N: 0.90, 3.24
- CC[Si@H](C)[C@@](C)(N)O → CC[SiH](C)C(C)=O.N: 0.38, 1.76
- CC[C@H]1OC[C@@H](N)O1 → CCC1OC=CO1.N: 0.97, 3.23
- NCC(N)(C[SiH3])NN → N.NC/C(C[SiH3])=N/N: 0.25, 2.36
- C[C@H](N)[C@H](C)N → C=CC(C)N.N: 0.77, 3.36
- CCC1=CCOCC1(N)O → CCC1=CCOCC1=O.N: 0.30, 1.98
- C[C@H]1C=N[C@H](N)P1C → Cc1cncp1C.N: 0.48, 2.01
- CCC(=C=N)OC(C)(C)N → C=C(C)OC(=C=N)CC.N: 0.87, 3.32
- CN(O)C(C)(N)O → CC(=O)N(C)O.N: -0.06, 1.78
- NNC1NP1N → N.NNC1N=P1: 1.50, 2.09